Isomers by computed energy, kcal/mol (gas phase, no zero-point energy; best shapes found)

CC1=C(C)C(Br)SCC1 < C=C(C)/C(C)=C(/Br)SC < C=C(C)C(=C)C(Br)SC
0.0, 21.9 ± 0.6, 23.2 ± 0.6

---

O=C=C(O)C(=O)C(=O)S < O=CC(=O)C(=O)C(=O)S < O=CC(=O)C(=O)C(O)=S < O=C=C(O)C(=O)C(O)=S < O=C=C1OC(O)(S)C1=O
0.0, 4.6 ± 0.7, 5.4 ± 0.6, 11.3 ± 0.6, 32.7 ± 0.6

---

COC(C)(O)C(=O)CO < COC(C)(O)/C(O)=C\O < CO[C@]1(C)O[C@@]1(O)CO < CO[C@](C)(O)[C@@]1(O)CO1
0.0, 12.4 ± 0.4, 17.4 ± 0.4, 18.2 ± 0.4

---

CN1[PH]2=CC12CN < C/N=C(/C=P)CN < C[N+]1=PC[C-]1CN
0.0, 0.9 ± 0.5, 8.8 ± 0.5

---

C[C@]1(N)CC(=O)[C@@H](N)OO1 < CC(=N)OOC(N)C(C)=O < C=C1O[C@](C)(N)OO[C@@H]1N < C=C(O)C(N)OOC(C)=N < C=C(N)OOC(N)C(=C)O
0.0, 5.9 ± 0.7, 8.4 ± 0.7, 11.5 ± 0.7, 26.2 ± 0.7

---

C=C=C(CC)CC(C)N=C < C#C/C(=C/C)CC(C)NC < C#C[C@]1(CC)C[C@@H](C)N1C
0.0, 5.2 ± 0.7, 7.9 ± 0.7

---

C=C(CF)C(C)C=O < C=C(CO)C(=C)CF < C=C(CF)C1(C)CO1
0.0, 9.5 ± 0.6, 18.1 ± 0.6

---

CCSC/C(C)=N/C < CCS/C=C(\C)NC < CN[C@H](C)[C@@H]1CCS1 < [CH2-]/C(=C\SCC)[NH2+]C
0.0, 1.0 ± 0.6, 6.5 ± 0.6, 57.4 ± 0.6

---

C=C(CC)C/C(=C\C)CC < C=CCCC/C(=C\C)CC < C/C=C(/CC)CC1CCC1
0.0, 3.2 ± 0.4, 6.5 ± 0.4

---

CC(C)=C(SC=O)C(C)C ≈ CC(C)=C1SCOC1(C)C < CC(C)[C@]12C[C@@]1(C)OCS2 < C=C(C)OCSC=C(C)C
0.0, 0.0, 11.5 ± 0.7, 17.9 ± 0.7